Addition: 15 computed examples (electronic energies, gas phase; relative to separate molecules; closed-shell steps only; machine-learned potential)

barrier, reaction energy in kJ/mol
CC1=C(O)ON1C.S=NCCS | CC1=[N+](C)OC1(O)N([S-])CCS | 5 ± 9 | -72 ± 9
C=P.O=C(O)CCOP(=O)(O)O | CPOP(=O)(O)OCCC(=O)O | 42 ± 4 | -143 ± 4
C#CNC=O.N=CC1CC1=N | N=C1C[C@H]1[C@H](N)C=C=NC=O | 69 ± 3 | -107 ± 3
C=COC.O=P(O)(O)OCS | COC(C)OP(=O)(O)OCS | 70 ± 3 | -69 ± 3
C=P.O=P(O)(O)OCBr | O=P(O)(OCP)OCBr | 103 ± 3 | -46 ± 3
CC1CC=C1O.C[Si]1(C)C=C1 | CC1=C(O)[C@H]([C@@H]2C[Si]2(C)C)C1 | 124 ± 3 | -129 ± 3
O=P(O)(O)OCS.[SiH4] | O[PH](O)(O[SiH3])OCS | 124 ± 2 | 10 ± 2
COP(=O)(O)O.N | COP(N)(O)(O)O | 147 ± 2 | 64 ± 2
CC1=C(Cl)PN1.CCNC(=N)F | CCNC(N)(F)P1NC(C)=C1Cl | 151 ± 4 | -48 ± 4
O=C(F)C(O)F.O=C1C=C(Cl)C1 | O=C(F)[C@H](F)O[C@@]1(O)C=C(Cl)C1 | 154 ± 4 | -10 ± 4
C=CNCC#N.CC#CSCBr | C=C=C(SCBr)C(C)NCC#N | 155 ± 4 | -94 ± 4
C=CO.COP(=O)(O)O | COP(=O)(O)OCCO | 159 ± 3 | -60 ± 3
CN/C=C(\C)N.OCC(O)O | CNC[C@](C)(N)O[C@H](O)CO | 167 ± 3 | -65 ± 3
CCOCSC.S=C1CCCO1 | CCO[C@H](SC)[C@]1(S)CCCO1 | 264 ± 4 | -52 ± 4
C=CN(C)C.O=P(O)(O)OCBr | CN(C)CCC(Br)OP(=O)(O)O | 352 ± 4 | -128 ± 4